Calculated reactions, lowest barriers found (gas phase, electronic energies; products apart; closed-shell steps only; from a machine-learned potential)

From CN[C@]1(C)CC[C@H]1F

| product | barrier (kcal/mol) | reaction energy (kcal/mol) |
|---|---|---|
| CNC1(C)C=CC1.F | 67 ± 1 | +21 ± 1 |
| C=C(C)NC.C=CF | 72 ± 2 | +19 ± 1 |
| CCC(F)/C(C)=N/C | 74 ± 2 | -10 ± 1 |
| C=C.CN/C(C)=C\F | 80 ± 1 | +24 ± 1 |
| C/N=C(\C)CCCF | 89 ± 1 | -8 ± 1 |